Calculated reaction path (electronic energies, gas phase; machine-learned potential, ±1.4 kcal/mol)

CC1(CCO)CCS1 → C/C(=C\CO)CCS

Start (Å)
C -1.06 1.31 -0.09
C 0.10 0.34 -0.01
C -0.26 -1.05 -0.49
C -1.36 -1.71 0.33
O -1.59 -3.05 -0.07
C 1.39 0.93 -0.62
C 2.00 1.44 0.69
S 0.89 0.37 1.68
H -1.88 1.01 0.57
H -1.44 1.36 -1.11
H -0.75 2.31 0.21
H 0.64 -1.68 -0.44
H -0.57 -1.00 -1.54
H -1.10 -1.66 1.39
H -2.31 -1.20 0.19
H -0.79 -3.55 0.09
H 1.22 1.68 -1.38
H 2.01 0.13 -1.04
H 3.05 1.23 0.85
H 1.80 2.49 0.89

Saddle point (Å), 53.3 kcal/mol above the start
C -1.03 1.45 -0.05
C -0.03 0.42 -0.41
C -0.29 -1.02 -0.47
C -1.58 -1.51 0.14
O -1.70 -2.92 0.04
C 1.34 0.83 -0.72
C 2.08 1.02 0.66
S 1.72 -0.29 1.81
H -1.83 1.06 0.57
H -1.48 1.86 -0.96
H -0.55 2.28 0.47
H 0.58 -1.45 0.09
H -0.18 -1.39 -1.50
H -1.64 -1.19 1.18
H -2.45 -1.11 -0.39
H -1.00 -3.31 0.58
H 1.39 1.78 -1.26
H 1.87 0.07 -1.29
H 3.15 1.18 0.52
H 1.65 1.94 1.07

Product (Å), 3.4 kcal/mol from the start
C -0.82 1.34 0.49
C -0.14 0.32 -0.37
C -0.69 -0.84 -0.76
C -2.05 -1.38 -0.41
O -1.96 -2.67 0.17
C 1.25 0.67 -0.83
C 2.25 0.86 0.31
S 2.53 -0.63 1.30
H -1.82 1.06 0.79
H -0.88 2.30 -0.03
H -0.24 1.52 1.40
H 1.26 -0.82 1.65
H -0.10 -1.50 -1.38
H -2.60 -0.70 0.23
H -2.63 -1.52 -1.32
H -1.34 -2.62 0.90
H 1.20 1.62 -1.39
H 1.62 -0.10 -1.50
H 3.23 1.11 -0.10
H 1.95 1.68 0.97

Bond lengths, start to saddle to product (Å; atoms in order): C2-S8 1.86, 2.92, 3.29; C3-H12 1.09, 1.12, 3.09; S8-H12 2.95, 2.37, 1.34


CC[C@@]1(N=S)[C@H](N)N1C=S → CCC1=NS[NH2+]C1/N=C\[S-] ([3,3] sigmatropic shift)

Start (Å)
C 1.76 0.87 -1.43
C 0.51 0.07 -1.77
C -0.32 -0.38 -0.60
N -1.14 -1.46 -0.84
S -2.32 -1.80 0.16
C 0.31 -0.40 0.91
N -0.17 -1.30 1.85
N -0.56 0.60 0.44
C -1.73 1.03 1.01
S -1.95 1.32 2.60
H 2.51 0.26 -0.94
H 1.52 1.72 -0.78
H 2.20 1.26 -2.34
H -0.14 0.66 -2.41
H 0.77 -0.83 -2.34
H 1.37 -0.17 0.91
H 0.54 -1.86 2.30
H -0.82 -0.89 2.51
H -2.48 1.28 0.27

Saddle point (Å), 11.5 kcal/mol above the start
C 1.60 0.91 -1.24
C 0.17 0.46 -1.49
C -0.29 -0.63 -0.55
N -0.43 -1.86 -0.97
S -1.15 -3.05 -0.23
C -0.09 -0.50 1.01
N -0.06 -1.69 1.74
N -1.40 -0.02 0.77
C -1.61 1.32 0.83
S -0.66 2.46 1.53
H 2.28 0.06 -1.22
H 1.69 1.45 -0.29
H 1.92 1.58 -2.03
H -0.50 1.31 -1.41
H 0.07 0.05 -2.49
H 0.69 0.22 1.25
H 0.82 -1.92 2.18
H -0.86 -1.83 2.34
H -2.55 1.61 0.37

Product (Å), -16.1 kcal/mol from the start
C 1.79 0.89 -1.28
C 0.37 0.41 -1.55
C 0.01 -0.72 -0.64
N -0.01 -1.94 -1.05
S -0.38 -3.06 0.13
C -0.39 -0.44 0.79
N -0.57 -1.82 1.43
N -1.69 0.14 0.88
C -1.70 1.43 1.14
S -0.41 2.50 1.29
H 2.51 0.09 -1.43
H 1.88 1.28 -0.27
H 2.04 1.70 -1.97
H -0.33 1.22 -1.36
H 0.26 0.06 -2.57
H 0.38 0.12 1.34
H 0.09 -1.98 2.18
H -1.53 -1.79 1.78
H -2.71 1.83 1.27

Changing bonds at start, saddle and product (Å; atoms numbered as listed): C3-N8 1.45, 1.83, 2.44; S5-N7 2.78, 2.63, 1.80


C/C=N/C(O)(P)C(=O)P(C)S → CC=N.CP(S)C(=O)C(=O)P

Start (Å)
C -0.24 2.96 0.68
C -0.41 1.70 -0.11
N 0.59 0.99 -0.42
C 0.41 -0.23 -1.20
O 1.64 -0.92 -1.20
P -0.07 0.06 -3.00
C -0.64 -1.14 -0.55
O -1.82 -0.93 -0.76
P 0.02 -2.55 0.48
C 0.81 -1.53 1.81
S -1.79 -3.07 1.42
H -0.86 2.91 1.58
H 0.80 3.10 0.95
H -0.59 3.81 0.10
H -1.42 1.43 -0.41
H 2.31 -0.25 -0.98
H 0.93 1.04 -3.19
H -1.08 1.01 -2.74
H 0.12 -0.81 2.23
H 1.68 -1.02 1.40
H 1.13 -2.22 2.59
H -1.60 -4.38 1.26

Saddle point (Å), 38.1 kcal/mol above the start
C 0.04 3.01 0.76
C -0.35 1.85 -0.08
N 0.50 1.03 -0.55
C 0.35 -0.29 -1.26
O 1.62 -0.71 -1.04
P -0.09 -0.13 -3.08
C -0.73 -1.10 -0.53
O -1.89 -0.77 -0.56
P -0.04 -2.62 0.33
C 0.80 -1.74 1.71
S -1.86 -3.18 1.25
H -0.45 2.93 1.73
H 1.12 3.06 0.89
H -0.31 3.93 0.29
H -1.39 1.66 -0.31
H 1.61 0.60 -0.49
H 0.86 0.89 -3.31
H -1.17 0.77 -2.93
H 0.17 -0.96 2.16
H 1.72 -1.31 1.33
H 1.02 -2.48 2.48
H -1.61 -4.48 1.13

Product (Å), 5.1 kcal/mol from the start
C -1.53 2.68 1.16
C -1.02 1.45 0.46
N 0.20 1.15 0.25
C 0.95 -0.95 -1.97
O 2.03 -1.49 -1.89
P 0.46 0.17 -3.37
C -0.18 -1.35 -1.02
O -1.32 -1.07 -1.32
P 0.24 -2.52 0.38
C 1.71 -1.74 1.15
S -1.25 -1.95 1.75
H -2.12 2.39 2.03
H -0.72 3.33 1.47
H -2.20 3.23 0.49
H -1.77 0.75 0.11
H 0.82 1.87 0.62
H 1.71 0.81 -3.41
H -0.18 1.13 -2.57
H 1.55 -0.67 1.31
H 2.56 -1.89 0.49
H 1.88 -2.24 2.09
H -1.90 -3.12 1.71

Changing bonds at start, saddle and product (Å; atoms numbered as listed): N3-C4 1.45, 1.51, 3.15; O5-H16 0.96, 1.42, 4.36; N3-H16 2.18, 1.19, 1.02